Calculated reactions, lowest barriers found (gas phase, electronic energies; reactants and products apart; closed-shell steps only; ±0.7 kcal/mol)

Reactions of NCOCO
* C=O.C=O.N, activation energy 34 kcal/mol, reaction energy 32 kcal/mol
* C=O.NCO, activation energy 48 kcal/mol, reaction energy 17 kcal/mol
* C=N.C=O.O, activation energy 50 kcal/mol, reaction energy 32 kcal/mol
* C=N.OCO, activation energy 57 kcal/mol, reaction energy 18 kcal/mol
* CN.O=CO, activation energy 63 kcal/mol, reaction energy -5 kcal/mol
* NCOC=O.[H][H], activation energy 87 kcal/mol, reaction energy 9 kcal/mol

Reactions of O=C1[SiH2]NC[C@@H]2OCO[C@@H]12
* O=C[C@@H]1OCO[C@H]1C[NH+]=[SiH-], activation energy 50 kcal/mol, reaction energy 22 kcal/mol
* O=C[SiH2]NCC1=COCO1, activation energy 63 kcal/mol, reaction energy 21 kcal/mol
* OC1=[SiH]NC[C@@H]2OCO[C@@H]12, activation energy 65 kcal/mol, reaction energy 30 kcal/mol
* O=C1[SiH2]NCC=C1OCO, activation energy 76 kcal/mol, reaction energy 0 kcal/mol
* NC[C@]12OCO[C@H]1C(=O)[SiH2]2, activation energy 76 kcal/mol, reaction energy 31 kcal/mol
* O=C1C=C(OCO)CN[SiH2]1, activation energy 78 kcal/mol, reaction energy -5 kcal/mol
* O=C1[SiH2]NC=CC1OCO, activation energy 80 kcal/mol, reaction energy -2 kcal/mol
* OC1=C2OCOC2CN[SiH2]1, activation energy 81 kcal/mol, reaction energy -6 kcal/mol

Reactions of C1=CCC=C1.COCS(C)(=O)=O
* C=S(=O)(COC)OC1C=CCC1, activation energy 58 kcal/mol, reaction energy 35 kcal/mol
* CS(=O)(=O)COCC1C=CCC1, activation energy 61 kcal/mol, reaction energy -20 kcal/mol